Lowest calculated barriers found (gas phase, electronic energies; products apart; closed-shell steps only)

product, barrier, reaction energy (kcal/mol)

# OB(O)N1C=CNC=C1
[O-]B(O)N1C=C[NH+]=CC1	44 ± 1	+30 ± 1
OB(O)N1C=CN[C]C1	60 ± 1	+33 ± 1
[O-]B(O)[N+]1=CCNC=C1	64 ± 1	+22 ± 1
OB(O)[N+]1=CCN=C[CH-]1	76 ± 2	+24 ± 1
C#C.N=C/C=N/B(O)O	90 ± 1	+56 ± 1


# CON1C=CNC=C1
COC1C=[NH+][CH-]C=N1	17 ± 1	-21 ± 1
COC1C=NC=CN1	18 ± 1	-38 ± 1
C1=CNCC=N1.C=O	19 ± 1	-21 ± 1


# C=C(C)N1C=CNC=C1
CC1(C)C2C=NC=CN21	54 ± 1	+5 ± 1
C=CC.c1cnccn1	72 ± 1	-9 ± 1
C=C(C)[N+]1=CCN=C[CH-]1	75 ± 2	+16 ± 1
C#C.C=C(C)/N=C/C=N	81 ± 1	+45 ± 1


# OCN1C=CNC=C1
C1=CNC=CN1.C=O	40 ± 1	+18 ± 1
C1=CNCC=N1.C=O	48 ± 1	+14 ± 1
OC[N+]1=CCN=C[CH-]1	74 ± 2	+13 ± 1
C#C.N=C/C=N/CO	78 ± 1	+45 ± 1


# CC(=O)CN1C=CNC=C1
CC(=O)C[NH+]1C=C[N-]C=C1	54 ± 1	+26 ± 1
C/C([O-])=C\N1C=C[NH+]=CC1	63 ± 1	+28 ± 1
C/C(O)=C\N1C=CNC=C1	66 ± 1	+10 ± 1
C=C(O)CN1C=CNC=C1	69 ± 1	+9 ± 1
CC(=O)C[N+]1=CCN=C[CH-]1	76 ± 2	+11 ± 1
C=[N+]1C=C[N-]C=C1.CC=O	92 ± 1	+23 ± 1


# CC(=O)N1C=CNC=C1
C=C([O-])N1C=C[NH+]=CC1	60 ± 1	+49 ± 1
C=C(O)N1C=CNC=C1	65 ± 1	+25 ± 1
CC(=O)[N+]1=CCN=C[CH-]1	75 ± 2	+27 ± 1
C1=CNCC=N1.C=C=O	85 ± 1	+39 ± 1
C#C.CC(=O)/N=C/C=N	88 ± 1	+58 ± 1


# Nc1ccc(N2C=CNC=C2)cc1
Nc1ccc([NH+]2C=C[N-]C=C2)cc1	53 ± 1	+30 ± 1
Nc1ccc([N+]2=CCN=C[CH-]2)cc1	75 ± 2	+13 ± 1


# CN(C)N1C=CNC=C1
C1=CNCC=N1.C=NC	35 ± 1	-6 ± 1
CN(C)[N+]1=C[C@@H]2N[C@@H]2[CH-]1	41 ± 1	+40 ± 1
CN(C)N1C=CN[C]C1	61 ± 1	+33 ± 1
C#C.CN(C)/N=C/C=N	73 ± 1	+38 ± 1


# CCN1C=CNC=C1
C1=CNCC=N1.C=C	58 ± 1	+18 ± 1
CCN1[C]CNC=C1	60 ± 1	+29 ± 1
CC[N+]1=CCN=C[CH-]1	75 ± 2	+11 ± 1
C#C.CC/N=C/C=N	78 ± 1	+46 ± 1
C1=CN2CCC2CN1	98 ± 1	+4 ± 1


# FCN1C=CNC=C1
FCN1[C]CNC=C1	58 ± 1	+34 ± 1
FCN1[C@@H]2C=NC[C@@H]21	75 ± 1	+11 ± 1


# O=C(O)CN1C=CNC=C1
O=C1CN2C=CNCC2O1	41 ± 1	-10 ± 1
OC1=CN2C=CNC(C2)O1	58 ± 1	+13 ± 1
CN1C=CNC=C1.O=C=O	73 ± 1	-6 ± 1
O=C(O)C[N+]1=CCN=C[CH-]1	76 ± 2	+13 ± 1
O.O=C=CN1C=CNC=C1	77 ± 1	+49 ± 1
O[C@@H]1CN2C=CN=C[C@H]2O1	88 ± 2	+8 ± 1


# C1=CNC=CN1
[H][H].c1cnccn1	71 ± 1	+1 ± 1
C1=NCC=[NH+][CH-]1	76 ± 2	+13 ± 1
C#C.N=CC=N	78 ± 1	+46 ± 1